Computed barriers and reaction energies (electronic energies, gas phase; relative to separate molecules; closed-shell steps only; from a machine-learned potential, ±3 kJ/mol)

CC1([SH:3])NN1.C[C:2](C1=NC1)=[CH2:1]>>CC1([S:3][CH2:1][CH:2](C)C2=NC2)NN1
broken S3–H4; formed C1–S3, C2–H4
Ea = 238 kJ/mol, ΔE = -72 kJ/mol